Isomers by computed energy, eV (gas phase, no zero-point energy; best shapes found; machine-learned potential)

CC1=COBCN1C  0.00
CN1CBC1(C)C=O  2.32 ± 0.02
BCN(C)C(=C)C=O  2.32 ± 0.02

CC(F)c1ccc[nH]1  0.00
FCCc1ccc[nH]1  0.15 ± 0.02
F[C@H]1C[C@@]12C=CCN2  1.80 ± 0.02
FCCC1=C=CCN1  2.99 ± 0.02
F[C@H]1C[C@H]2C=C1NC2  4.18 ± 0.09

CC(=O)C(O)(Br)C/N=C(/N)O  0.00
C/C(ONCC(N)=O)=C(\O)Br  2.29 ± 0.03
C/C(ON1CC1(N)O)=C(\O)Br  3.75 ± 0.03

CC1CNC2=[S+][BH-]2P1O  0.00
CCC/N=C1/SBP1O  0.02 ± 0.03
CCC/[NH+]=C1\[BH-]2P([O-])[S+]21  0.27 ± 0.03
CC1C[NH+]2[BH-](C2=S)P1O  0.44 ± 0.03
CC1CN=C(S)BP1O  0.55 ± 0.03

C/C=C1/OCC(C)S1  0.00
CC#CSC(C)CO  1.07 ± 0.02
C[C@H]1CO[C@H](C)[C]S1  1.88 ± 0.02
C[C@H]1[C]S[C@@H](C)CO1  1.90 ± 0.02

C1=CC[SiH2]CC1  0.00
C=CC1CC[SiH2]1  0.92 ± 0.02
C=C=CCC[SiH3]  1.64 ± 0.02

C=C1CC(=O)CC(=O)O1  0.00
C=C1CC(=C)OC(=O)O1  0.51 ± 0.02
C=C=CC(=C)OC(=O)O  1.24 ± 0.02
C#CCC(=C)OC(=O)O  1.38 ± 0.02

C=C1N=C(Br)OC1Cl  0.00
O=C(Br)N=C=CCCl  0.40 ± 0.02
C#C/N=C(/Br)OCCl  1.90 ± 0.02

CC1=C(C(=O)Br)N=CCC1  0.00
C=C1CCCN=C1C(=O)Br  0.19 ± 0.03
C=C1CCC=[NH+]/C1=C(/[O-])Br  0.38 ± 0.03
C[C@]12C[C@H]1CN=C2C(=O)Br  0.44 ± 0.03
C=C1CCC=N/C1=C(\O)Br  0.60 ± 0.03
C=C1CCC=N/C1=C(/O)Br  0.78 ± 0.03
[O-]/C(Br)=C1\C23CCC[N+]12C3  3.23 ± 0.03

CCC(=S)/C=C1\CC=C(F)C1  0.00
C/C=C(S)\C=C1/CC=C(F)C1  0.18 ± 0.03
C[C@H]1C(S)=C[C@]23C[C@H]2[C@@]1(F)C3  1.42 ± 0.03